Calculated reaction path (electronic energies, gas phase; from a machine-learned potential, ±0.6 kcal/mol)

C=NCCC1(C)C=C1 → C[C@]12CC=NC[C@H]1C2

Reactant (Å):
C -2.46 -0.24 -0.30
N -2.16 0.91 -0.72
C -0.95 1.57 -0.23
C -0.02 0.80 0.70
C 0.84 -0.27 0.04
C 1.66 -1.06 1.04
C 1.39 -0.04 -1.35
C 0.44 -0.92 -1.26
H -3.38 -0.70 -0.67
H -1.86 -0.83 0.40
H -1.28 2.48 0.26
H -0.40 1.89 -1.12
H -0.58 0.36 1.53
H 0.66 1.53 1.16
H 2.25 -1.83 0.55
H 2.33 -0.40 1.59
H 1.01 -1.54 1.78
H 2.10 0.49 -1.95
H -0.20 -1.63 -1.75

Transition state (Å), 29 kcal/mol above it:
C -2.08 -0.27 -0.64
N -1.98 1.03 -0.76
C -0.91 1.59 -0.09
C -0.17 0.80 0.96
C 0.66 -0.25 0.18
C 1.71 -1.00 0.96
C 0.82 0.20 -1.25
C -0.01 -0.85 -1.01
H -2.77 -0.78 -1.31
H -1.84 -0.79 0.28
H -0.98 2.67 0.02
H -0.04 1.38 -1.01
H -0.84 0.33 1.68
H 0.51 1.45 1.51
H 2.28 -1.66 0.32
H 2.40 -0.30 1.44
H 1.25 -1.60 1.75
H 1.59 0.46 -1.96
H -0.20 -1.83 -1.40

Product (Å), at -53 kcal/mol:
C -1.75 -0.32 -0.92
N -2.05 1.03 -0.47
C -1.28 1.57 0.39
C -0.05 0.97 1.02
C 0.58 -0.12 0.20
C 1.60 -0.96 0.92
C 0.79 0.16 -1.26
C -0.31 -0.77 -0.81
H -2.10 -0.40 -1.95
H -2.39 -0.99 -0.34
H -1.56 2.57 0.72
H 0.50 1.13 -1.64
H -0.35 0.57 2.00
H 0.67 1.77 1.23
H 2.02 -1.71 0.26
H 2.42 -0.34 1.29
H 1.16 -1.47 1.78
H 1.65 -0.28 -1.73
H -0.16 -1.83 -1.00

Bond lengths, start to saddle to product (Å; atoms in order): C3–H12 1.09, 1.28, 2.74; C1–C8 3.13, 2.18, 1.51; C7–H12 2.64, 1.49, 1.08


C=C(C)NC(CCO)C(=O)O → CC(C)=[NH+]/C(CCO)=C(\[O-])O ([1,4] hydrogen shift)

Reactant (Å):
N 0.62 0.29 0.66
C -0.54 -0.56 0.54
C -0.99 -0.96 1.93
O -0.38 -0.75 2.94
O -2.16 -1.62 1.91
C 0.69 1.53 0.04
C 1.76 2.41 0.61
C -0.07 1.91 -1.00
C -0.26 -1.82 -0.29
C 0.10 -1.50 -1.71
O -1.07 -1.02 -2.36
H 0.98 0.29 1.60
H -1.37 -0.01 0.08
H -2.36 -1.86 2.82
H 1.59 2.58 1.67
H 1.78 3.37 0.10
H 2.73 1.93 0.50
H 0.09 2.89 -1.43
H -0.83 1.28 -1.44
H 0.56 -2.36 0.18
H -1.15 -2.46 -0.28
H 0.89 -0.74 -1.73
H 0.47 -2.40 -2.21
H -0.82 -0.66 -3.21

Transition state (Å), 47 kcal/mol above it:
N 0.73 0.21 0.81
C -0.48 -0.53 0.64
C -1.03 -0.81 1.96
O -0.62 -0.32 3.00
O -2.10 -1.64 1.95
C 0.83 1.35 0.12
C 1.85 2.35 0.55
C -0.22 1.58 -0.80
C -0.49 -1.72 -0.31
C 0.07 -1.51 -1.71
O -0.92 -0.91 -2.53
H 1.16 0.17 1.72
H -1.02 0.73 -0.09
H -2.39 -1.69 2.87
H 2.17 2.18 1.57
H 1.43 3.35 0.46
H 2.72 2.31 -0.10
H -0.37 2.63 -1.04
H -0.35 0.94 -1.66
H 0.09 -2.53 0.14
H -1.51 -2.08 -0.41
H 0.98 -0.90 -1.68
H 0.34 -2.49 -2.12
H -0.61 -0.92 -3.44

Product (Å), at 15 kcal/mol:
N 0.29 0.52 0.95
C -0.23 -0.73 0.75
C 0.10 -1.57 1.85
O 0.73 -1.21 2.85
O -0.34 -2.85 1.73
C 0.31 1.66 0.30
C 0.99 2.82 0.95
C -0.38 1.87 -1.01
C -0.94 -1.20 -0.48
C 0.02 -1.68 -1.55
O -0.76 -1.97 -2.71
H 0.76 0.51 1.85
H -1.46 1.96 -0.88
H -0.05 -3.28 2.55
H 1.42 2.54 1.91
H 0.29 3.64 1.11
H 1.79 3.20 0.31
H -0.03 2.80 -1.45
H -0.20 1.06 -1.72
H -1.60 -2.02 -0.21
H -1.57 -0.42 -0.90
H 0.77 -0.92 -1.77
H 0.54 -2.57 -1.20
H -0.19 -2.40 -3.36

Changing bonds at start, saddle and product (Å; atoms numbered as listed): C2–H13 1.09, 1.55, 3.38; C8–H13 2.56, 1.37, 1.09


CCCNCC(C)N=O → C/C=N/O.C=NCCC

Reactant (Å):
C -0.18 -1.68 2.88
C 0.95 -0.99 2.13
C 0.46 -0.02 1.07
N -0.28 -0.72 0.03
C -0.91 0.13 -0.95
C 0.01 1.01 -1.82
C -0.80 1.92 -2.73
N 0.78 0.07 -2.66
O 1.83 -0.26 -2.16
H 0.21 -2.40 3.60
H -0.83 -2.21 2.19
H -0.79 -0.96 3.42
H 1.59 -1.73 1.65
H 1.58 -0.44 2.83
H 1.31 0.55 0.68
H -0.23 0.70 1.52
H 0.33 -1.39 -0.42
H -1.51 -0.49 -1.62
H -1.60 0.80 -0.43
H 0.71 1.56 -1.19
H -1.38 2.62 -2.13
H -0.15 2.49 -3.39
H -1.49 1.34 -3.33

Transition state (Å), 28 kcal/mol above it:
C -0.05 -1.78 2.86
C 1.02 -0.96 2.16
C 0.44 0.06 1.20
N -0.27 -0.60 0.10
C -1.19 0.05 -0.55
C 0.17 1.13 -2.15
C -0.72 1.94 -3.04
N 0.48 -0.10 -2.51
O 1.33 -0.71 -1.70
H 0.39 -2.51 3.53
H -0.66 -2.32 2.14
H -0.71 -1.14 3.44
H 1.69 -1.62 1.60
H 1.63 -0.43 2.89
H 1.24 0.67 0.76
H -0.26 0.72 1.71
H 0.43 -1.08 -0.60
H -1.71 -0.44 -1.35
H -1.59 0.97 -0.14
H 0.75 1.61 -1.36
H -1.48 2.47 -2.47
H -0.14 2.68 -3.59
H -1.21 1.28 -3.76

Product (Å), at -5 kcal/mol:
C -0.14 -2.01 2.36
C 0.60 -0.74 2.76
C -0.19 0.52 2.45
N -0.38 0.66 1.02
C -1.56 0.77 0.57
C 0.89 0.55 -3.31
C 0.00 0.72 -4.50
N 0.40 0.63 -2.14
O 1.38 0.46 -1.16
H 0.42 -2.89 2.65
H -0.29 -2.04 1.28
H -1.12 -2.06 2.83
H 1.56 -0.68 2.25
H 0.80 -0.75 3.83
H 0.36 1.40 2.79
H -1.16 0.50 2.97
H 0.86 0.55 -0.34
H -1.70 0.87 -0.50
H -2.43 0.78 1.22
H 1.95 0.36 -3.44
H 0.31 1.59 -5.09
H 0.05 -0.15 -5.15
H -1.03 0.86 -4.18

Changing bonds at start, saddle and product (Å; atoms numbered as listed): N4–H17 1.01, 1.10, 1.84; C5–C6 1.55, 2.36, 4.59; O9–H17 2.57, 1.47, 0.98